Addition: 15 computed examples (gas phase, electronic energies; relative to separate molecules; closed-shell steps only; machine-learned potential)

barrier in eV
C=P.NCC=O → CPO/C=C\N: 1.00 ± 0.02
C=P.CC(=O)CCl → C=C(CCl)OPC: 1.03 ± 0.02
C=CCC(C)=O.NN → C=CCC(C)(O)NN: 1.18 ± 0.02
C=CC(=S)C=C.CC1=CSC1O → C=C=C(C=C)S[C@@H]1S[C@H](O)[C@H]1C: 1.23 ± 0.04
C=CO.CP(C)CC=O → C=COC(O)CP(C)C: 1.49 ± 0.03
O=CCC(=O)O.[SiH4] → O=C(O)CCO[SiH3]: 1.52 ± 0.02
C#N.CC(=O)C(F)F → C=C(OC=N)C(F)F: 1.69 ± 0.02
COC(=O)C(C)=O.[SiH4] → COC(O[SiH3])C(C)=O: 1.75 ± 0.02
C/N=C(/F)SCl.CC(Br)CS → CN[C@@](F)(SCl)SC[C@H](C)Br: 1.75 ± 0.03
C1=CCC=C1.COC(=O)C(C)=O → COC(=O)C(=O)CC1C=CCC1: 2.16 ± 0.02
C=CC=C.C=CCC=O → C=CCCC(=O)CC=C: 2.26 ± 0.02
C=CC(C)=O.[SiH4] → CC(=O)CC[SiH3]: 2.29 ± 0.02
C#COCBO.C/C(C=S)=N\S → C#COCB(O)S/C=C(\C)NS: 2.37 ± 0.04
CC(C)=O.P → CC(C)OP: 2.76 ± 0.02
CC(=O)c1ccc(C)cc1.[SiH4] → CC(=O)C1([SiH3])C=CC(C)=CC1: 3.09 ± 0.03